Computed reactions and barriers (gas phase, electronic energies; products apart; closed-shell steps only; machine-learned potential, ±0.6 kcal/mol)

CC[C@@H]1N[CH:1]=C[C@@H:2]1[F:3]>>CC[C@@H]1N[C@H:1]([F:3])C=[CH:2]1
broken C2–F3; formed C1–F3
Ea = 41.8 kcal/mol; energy change -1.5 kcal/mol

CC[C@@H:1]1[NH:2]C=C[C@@H:3]1F>>CC[CH2:1]/[C:3](F)=C\C=[NH:2]
broken C1–N2, C3–H4; formed C1–H4
Ea = 78.9 kcal/mol; energy change +7.3 kcal/mol

CC[C@@H:1]1[NH:2]C=[CH:3][C@@H:4]1F>>CC/[CH:1]=[C:4](\F)[CH2:3]C=[NH:2]
broken C1–N2, C4–H5; formed C3–H5
Ea = 79.4 kcal/mol; energy change +10.4 kcal/mol

C[CH2:1][C@H:2]1[C@@H](F)[CH:4]=C[NH:3]1>>C/[CH:1]=[CH:2]/C(F)[CH2:4]C=[NH:3]
broken C1–H5, C2–N3; formed C4–H5
Ea = 79.8 kcal/mol; energy change +11.0 kcal/mol

C[CH2:1][C@H:2]1[C@@H](F)[CH:4]=C[NH:3]1>>C/[CH:1]=[CH:2]\C(F)[CH2:4]C=[NH:3]
broken C1–H5, C2–N3; formed C4–H5
Ea = 85.2 kcal/mol; energy change +12.7 kcal/mol

C[C@H](C(=[CH2:1])[OH:2])[C@H](N)CN>>C[C@H](C([CH3:1])=[O:2])[C@H](N)CN
broken O2–H3; formed C1–H3
Ea = 61.2 kcal/mol; energy change -8.1 kcal/mol

C[C@@H]([C@@H](CN)[NH2:3])[C:2](O)=[CH2:1]>>C[C@H]1[C@@H](CN)[NH:3][C@@:2]1(O)[CH3:1]
broken N3–H4; formed C1–H4, C2–N3
Ea = 77.0 kcal/mol; energy change +7.2 kcal/mol

C=C(O)[C@@H](C)[C@H:1]([NH2:2])[CH2:3]N>>C=C(O)C(C)/[CH:1]=[CH:3]/N.[NH3:2]
broken C1–N2, C3–H4; formed N2–H4
Ea = 85.8 kcal/mol; energy change +16.0 kcal/mol

C=[C:1]([OH:2])[C@@H:3](C)[C@H](N)CN>>C=[C:1]=[O:2].C[CH2:3]C(N)CN
broken C1–C3, O2–H4; formed C3–H4
Ea = 94.0 kcal/mol; energy change +21.5 kcal/mol

C=C(O)[C@@H:1](C)[C@@H:2](CN)[NH2:3]>>C=C(O)[CH2:1]C.NC[CH:2]=[NH:3]
broken C1–C2, N3–H4; formed C1–H4
Ea = 100.8 kcal/mol; energy change +22.9 kcal/mol

C[C@@H]([C@@H](CN)[NH2:3])[C:2](O)=[CH2:1]>>C[C@H]1[C@@H](CN)[NH:3][CH2:1][C@@H:2]1O
broken N3–H4; formed C1–N3, C2–H4
Ea = 113.7 kcal/mol; energy change 0.0 kcal/mol